Loss of acetylene, calculated barrier and reaction energy (gas phase, electronic energies; products apart; closed-shell steps only; ±0.5 kcal/mol)

(barrier, reaction energy; kcal/mol)
- C=CN(C=O)COC → C#C.COC/N=C/O: 75, 48
- C=C=CC(C)C=C → C#C.C=C/C=C/C: 66, 23
- C=COC(=C)COC → C#C.COCC(C)=O: 63, 19
- C#CC1(C(C)C)CN1 → C#C.CC(C)C1=NC1: 92, 32
- C=CC(O)(F)C=N → C#C.N/C=C(\O)F: 80, 45
- C=CC(Br)(CN)N=C → C#C.C/N=C(\Br)CN: 68, 34